Calculated start, saddle point and product (gas phase, no zero-point energy; ±0.6 kcal/mol)

NC[C@@H]1C[C@H](N)C1 → C=C(CN)CCN

Reactant (Å):
N -0.691 -1.598 1.485
C -0.067 -0.342 1.904
C 0.267 0.540 0.717
C -0.859 0.925 -0.265
C 0.162 0.832 -1.408
N -0.333 0.370 -2.684
C 1.039 -0.054 -0.484
H 0.009 -2.246 1.152
H -1.142 -2.043 2.272
H 0.838 -0.496 2.505
H -0.782 0.187 2.537
H 0.778 1.436 1.075
H -1.574 0.104 -0.337
H -1.387 1.865 -0.117
H 0.649 1.797 -1.559
H -0.744 -0.549 -2.584
H 0.418 0.291 -3.357
H 2.122 0.060 -0.521
H 0.776 -1.103 -0.635

Transition state (Å), 72.3 kcal/mol above it:
N -0.712 -1.306 2.150
C -0.036 -0.092 1.691
C -0.534 0.317 0.318
C -1.851 0.803 0.195
C 0.697 0.580 -1.549
N 1.790 0.291 -2.357
C -0.029 -0.522 -0.848
H -0.694 -2.009 1.421
H -0.223 -1.700 2.944
H 1.056 -0.198 1.639
H -0.252 0.708 2.399
H 0.310 1.206 0.008
H -2.384 0.713 -0.742
H -2.285 1.423 0.967
H 0.063 1.384 -1.912
H 2.417 -0.406 -1.990
H 2.288 1.090 -2.714
H 0.677 -1.283 -0.504
H -0.816 -1.022 -1.422

Product (Å), at -0.1 kcal/mol:
N 0.306 -0.991 2.019
C -0.257 0.315 1.660
C -1.045 0.241 0.378
C -2.271 0.759 0.299
C 0.892 0.307 -1.248
N 1.439 -0.359 -2.428
C -0.381 -0.404 -0.805
H 1.073 -1.224 1.401
H 0.700 -0.946 2.950
H 0.510 1.094 1.562
H -0.925 0.624 2.463
H 1.600 0.359 -0.411
H -2.828 0.740 -0.628
H -2.746 1.213 1.157
H 0.649 1.335 -1.521
H 1.691 -1.313 -2.203
H 2.284 0.100 -2.739
H -0.139 -1.442 -0.558
H -1.071 -0.432 -1.648

Changing bonds at start, saddle and product (Å; atoms numbered as listed): C3-H12 1.09, 1.26, 2.76; C4-C5 1.54, 3.10, 3.55; C5-H12 2.63, 1.72, 1.10


CC1CC(=O)C(=O)NC1=O → CC1CC(=O)C(=O)N=C1O ([1,3] hydrogen shift)

Reactant (Å):
C 0.953 1.549 1.190
C 0.461 0.231 0.618
C -1.067 0.173 0.531
C -1.511 -1.146 -0.031
O -2.353 -1.857 0.448
C -0.792 -1.577 -1.322
O -1.243 -2.395 -2.079
N 0.401 -0.918 -1.569
C 1.089 -0.037 -0.736
O 2.133 0.445 -1.103
H 0.630 2.381 0.566
H 2.037 1.567 1.241
H 0.548 1.691 2.191
H 0.798 -0.588 1.262
H -1.525 0.316 1.507
H -1.415 0.968 -0.134
H 0.862 -1.146 -2.438

Transition state (Å), 46.8 kcal/mol above it:
C 0.931 1.593 1.069
C 0.443 0.215 0.645
C -1.085 0.099 0.612
C -1.548 -1.192 -0.025
O -2.408 -1.893 0.438
C -0.868 -1.587 -1.361
O -1.380 -2.351 -2.131
N 0.361 -0.976 -1.568
C 0.964 -0.178 -0.693
O 2.072 0.169 -1.211
H 0.566 2.354 0.380
H 2.016 1.633 1.077
H 0.561 1.825 2.065
H 0.837 -0.534 1.340
H -1.512 0.171 1.609
H -1.483 0.921 0.008
H 1.536 -0.615 -2.111

Product (Å), at 17.0 kcal/mol:
C 0.929 1.534 0.978
C 0.404 0.161 0.579
C -1.122 0.097 0.634
C -1.624 -1.193 0.049
O -2.475 -1.880 0.552
C -0.969 -1.608 -1.287
O -1.513 -2.403 -2.006
N 0.264 -1.032 -1.629
C 0.858 -0.265 -0.791
O 2.052 0.222 -1.128
H 0.572 2.294 0.283
H 2.014 1.558 0.983
H 0.568 1.785 1.974
H 0.811 -0.585 1.270
H -1.493 0.203 1.651
H -1.528 0.914 0.032
H 2.253 -0.147 -2.000

Changing bonds at start, saddle and product (Å; atoms numbered as listed): N8-H17 1.01, 1.34, 2.21; O10-H17 2.43, 1.31, 0.97


CC(=S)NC(C)(C)O → CC(=N)S.CC(C)=O (loss of acetone)

Reactant (Å):
C -0.193 2.413 -1.560
C 0.189 0.980 -1.297
S 0.828 0.049 -2.514
N -0.009 0.575 -0.042
C 0.296 -0.759 0.526
C 0.209 -0.627 2.032
C -0.707 -1.778 -0.001
O 1.613 -1.123 0.233
H -0.734 2.474 -2.499
H -0.804 2.832 -0.760
H 0.714 3.007 -1.660
H -0.358 1.261 0.606
H 0.956 0.080 2.386
H 0.408 -1.597 2.479
H -0.785 -0.298 2.338
H -1.719 -1.504 0.295
H -0.658 -1.832 -1.086
H -0.462 -2.752 0.416
H 1.692 -1.117 -0.735

Transition state (Å), 29.7 kcal/mol above it:
C -2.081 0.205 -2.095
C -1.304 0.353 -0.820
S -1.997 1.393 0.381
N -0.183 -0.245 -0.622
C 0.759 -0.160 1.107
C 1.452 -1.495 1.038
C 1.604 1.047 0.778
O -0.167 -0.032 1.960
H -2.199 1.181 -2.562
H -3.077 -0.177 -1.875
H -1.576 -0.466 -2.788
H 0.102 -0.856 -1.381
H 2.131 -1.563 1.889
H 2.036 -1.603 0.125
H 0.720 -2.295 1.116
H 0.972 1.920 0.639
H 2.218 0.887 -0.107
H 2.257 1.228 1.634
H -1.072 0.849 1.410

Product (Å), at 16.4 kcal/mol:
C -2.020 0.377 -2.736
C -1.361 0.275 -1.388
S -2.238 1.151 -0.138
N -0.290 -0.363 -1.121
C 0.890 -0.150 1.835
C 1.499 -1.521 1.728
C 1.682 0.984 1.246
O -0.192 0.026 2.359
H -2.161 1.421 -3.010
H -3.002 -0.093 -2.707
H -1.412 -0.112 -3.494
H 0.057 -0.805 -1.970
H 2.511 -1.523 2.132
H 1.560 -1.783 0.672
H 0.883 -2.245 2.251
H 1.146 1.920 1.371
H 1.840 0.789 0.187
H 2.658 1.047 1.728
H -1.452 0.775 0.884

Bond lengths, start to saddle to product (Å; atoms in order): N4-C5 1.48, 1.97, 3.19; O8-H19 0.97, 1.38, 2.08; S3-H19 2.30, 1.49, 1.34